Calculated reactions and barriers (electronic energies, gas phase; reactants and products apart; from a machine-learned potential)

reactant: C[C:1](C)=[N:2]CBr.O/C([CH3:3])=[C:4]1\CP1
product: C[C:1](C)([NH:2]CBr)[C:4]1(C(O)=[CH2:3])CP1
bonds: broken C3–H5; formed C1–C4, N2–H5
barrier: 28.8 ± 0.8 kcal/mol
reaction energy: -18.6 ± 0.8 kcal/mol

reactant: C/[C:3](O)=[C:4]1/CP1.C[C:1](C)=N[CH2:2]Br
product: C[C:1](C)(/N=[CH:2]/Br)[C@:3](C)(O)[C@H:4]1CP1
bonds: broken C2–H5; formed C1–C3, H5–C4
barrier: 32.1 ± 0.8 kcal/mol
reaction energy: -26.6 ± 0.8 kcal/mol

---

reactant: CCC[C:1]1([SH:2])C(=O)N(C)[O:3]1
product: CCC[C:1](C(=O)N(C)[OH:3])=[S:2]
bonds: broken C1–O3, S2–H4; formed O3–H4
barrier: 35.3 ± 0.7 kcal/mol
reaction energy: -7.6 ± 0.7 kcal/mol

reactant: CCC[C:1]1(S)[O:2][N:3](C)[C:4]1=O
product: CCC[C:1](S)=[O:2].C[N:3]=[C:4]=O
bonds: broken C1–C4, O2–N3
barrier: 45.1 ± 2.1 kcal/mol
reaction energy: -44.0 ± 0.7 kcal/mol

reactant: CC[CH2:1][C:2]1(S)C(=O)N(C)[O:3]1
product: CC/[CH:1]=[C:2](\S)C(=O)N(C)[OH:3]
bonds: broken C1–H4, C2–O3; formed O3–H4
barrier: 48.1 ± 0.7 kcal/mol
reaction energy: -3.9 ± 0.7 kcal/mol

reactant: CCC[C:1]1([SH:2])[O:3][N:4]([CH3:5])[C:6]1=O
product: CCC[C:1](=[O:3])[C:6](=O)[SH:2].[NH:4]=[CH2:5]
bonds: broken C1–S2, O3–N4, N4–C6, C5–H7; formed S2–C6, N4–H7
barrier: 66.5 ± 0.7 kcal/mol
reaction energy: -23.3 ± 0.7 kcal/mol